[1,2] shift of a group, calculated (electronic energies, gas phase; closed-shell steps only)

barrier, reaction energy in kcal/mol
CCCC(C)(C)N=S | CCC/C(C)=[N+](\C)[S-] | 50 ± 2 | -10 ± 2
C[C@@H](Cl)[C@@H](S)Br | CC(Cl)[CH-][SH+]Br | 44 ± 1 | +28 ± 1
N#C/C=C\F | [C-]#[N+]/C=C\F | 61 ± 1 | +24 ± 1
CN(C)C(c1ccccc1)[N+](=O)[O-] | CN(C)C(ON=O)c1ccccc1 | 28 ± 1 | -1 ± 1
BrC1=CC=C=N1 | BrC1C#[N+][C-]=C1 | 42 ± 2 | +27 ± 2
N#C/C=C\CF | [C-]#[N+]/C=C\CF | 59 ± 1 | +23 ± 1